Calculated reactions, lowest barriers found (gas phase, electronic energies; relative to the pair in contact; products in contact)

{"reactant": "C#C[NH-].CO", "reactions_kj_mol": [{"product": "[CH-]=C(N)OC", "barrier": 130, "reaction_energy": 73, "error": 2, "type": "addition"}]}

* * *

{"reactant": "F.[O-]/C(Cl)=C/Cl", "reactions_kj_mol": [{"product": "O=C(F)CCl.[Cl-]", "barrier": 55, "reaction_energy": -82, "error": 2}]}

* * *

{"reactant": "C=[N+]([O-])[O-].N=CCN", "reactions_kj_mol": [{"product": "NCC([O-])NCN=O", "barrier": 132, "reaction_energy": -23, "error": 3}]}

* * *

{"reactant": "C/C=C/C1CO1.C=[N+]([O-])[O-]", "reactions_kj_mol": [{"product": "CC(/C=C\\C[O-])C[N+](=O)[O-]", "barrier": 73, "reaction_energy": -72, "error": 3}, {"product": "C/C=C/C([O-])CC[N+](=O)[O-]", "barrier": 84, "reaction_energy": -96, "error": 3}, {"product": "C/C=C/C(C[O-])C[N+](=O)[O-]", "barrier": 92, "reaction_energy": -82, "error": 3}, {"product": "C=[N+]([O-])OCC([O-])/C=C/C", "barrier": 96, "reaction_energy": 17, "error": 3}, {"product": "C=[N+]([O-])OC(C)/C=C/C[O-]", "barrier": 118, "reaction_energy": 43, "error": 3}, {"product": "C/C=[C-]/C1CO1.C[N+](=O)[O-]", "barrier": 142, "reaction_energy": 140, "error": 3, "type": "hydrogen transfer between molecules"}]}

* * *

{"reactant": "C=[N+]([O-])[O-].O=C/C=C/C1CC1", "reactions_kj_mol": [{"product": "C=[N+]([O-])OCC/C=C\\C=C/[O-]", "barrier": 86, "reaction_energy": -6, "error": 3}, {"product": "O=[N+]([O-])CCC/C=C\\C=C/[O-]", "barrier": 89, "reaction_energy": -117, "error": 4}, {"product": "C[N+](=O)[O-].O=C/C=[C-]/C1CC1", "barrier": 119, "reaction_energy": 110, "error": 3, "type": "hydrogen transfer between molecules"}, {"product": "C=[N+]([O-])OC[C@@H]1C[C@@H]1/C=C\\[O-]", "barrier": 302, "reaction_energy": 48, "error": 9}]}